[R]CNC(=O)C(N)F ([1,3] hydrogen shift): calculated barriers for 5 substituents R (electronic energies, gas phase; lowest routes found; from a machine-learned potential, ±0.6 kcal/mol)

R = methylthio: CSCNC(=O)C(N)F → CSC/N=C(/O)C(N)F

barrier, kcal/mol
CNC(=O)C(N)F → C/N=C(/O)C(N)F: 48
CSCNC(=O)C(N)F → CSC/N=C(/O)C(N)F: 51
NC(F)C(=O)NCOC(F)(F)F → NC(F)/C(O)=N\COC(F)(F)F: 52
COCNC(=O)C(N)F → COC/N=C(/O)C(N)F: 52
CC(=O)NCNC(=O)C(N)F → CC(=O)NC/N=C(/O)C(N)F: 52